Lowest calculated barriers found (electronic energies, gas phase; reactants and products apart; from a machine-learned potential)

# CBC.CC(=O)C=C=O

| product | barrier (kJ/mol) | reaction energy (kJ/mol) | kind |
|---|---|---|---|
| CB(C)C(C=O)C(C)=O | 28 ± 3 | -122 ± 3 | addition |
| CB(C)O/C=C\C(C)=O | 39 ± 3 | -216 ± 3 | addition |
| C.CBC(=C=O)C(C)=O | 103 ± 3 | -75 ± 3 |  |

# CBC.O=C=CC(F)(F)F

| product | barrier (kJ/mol) | reaction energy (kJ/mol) | kind |
|---|---|---|---|
| CB(C)C(C=O)C(F)(F)F | 25 ± 3 | -149 ± 3 | addition |
| CB(C)O/C=C\C(F)(F)F | 38 ± 3 | -232 ± 3 | addition |

# CBC.N#CCC=C=O

| product | barrier (kJ/mol) | reaction energy (kJ/mol) | kind |
|---|---|---|---|
| CB(C)O/C=C\CC#N | 33 ± 3 | -248 ± 3 | addition |

# C=CC=C=O.CBC

| product | barrier (kJ/mol) | reaction energy (kJ/mol) | kind |
|---|---|---|---|
| CB(C)C/C=C\C=O | 37 ± 2 | -136 ± 2 | addition |
| C=C/C=C/OB(C)C | 43 ± 2 | -236 ± 2 | addition |
| C[BH-](C)/[O+]=C1\C=CC1 | 116 ± 2 | -26 ± 2 |  |
| CBCC(=O)/C=C\C | 172 ± 2 | -113 ± 2 | addition |
| CBCC/C=C\C=O | 236 ± 2 | -81 ± 2 | addition |

# C#CCC=C=O.CBC

| product | barrier (kJ/mol) | reaction energy (kJ/mol) | kind |
|---|---|---|---|
| C=C(CC=C=O)B(C)C | 25 ± 3 | -205 ± 3 | addition |
| CB/C(=C\C)CC=C=O | 83 ± 3 | -164 ± 3 |  |
| C=C1CC(B(C)C)C1=O | 131 ± 3 | -217 ± 3 |  |

# CCO.O=C=Cc1ccncc1

| product | barrier (kJ/mol) | reaction energy (kJ/mol) | kind |
|---|---|---|---|
| C=CO.O=CCc1ccncc1 | 221 ± 9 | 7 ± 4 |  |
| O=C(/C=C1/C=CN=CC1)CCO | 285 ± 4 | -11 ± 4 | addition |
| C[C@@H](O)[C@@H]1C=NCC=C1C=C=O | 291 ± 4 | 31 ± 4 | addition |

# CCO.O=C=CC1CCC1

| product | barrier (kJ/mol) | reaction energy (kJ/mol) | kind |
|---|---|---|---|
| CCO/C(O)=C/C1CCC1 | 120 ± 2 | -69 ± 2 | addition |
| C=C.OC(O)=CC1CCC1 | 218 ± 2 | 11 ± 2 |  |

# CCO.O=C=CCC(=O)O

| product | barrier (kJ/mol) | reaction energy (kJ/mol) | kind |
|---|---|---|---|
| CCOC(=O)CCC(=O)O | 145 ± 2 | -184 ± 2 | addition |
| CCOC(O)(O)CC=C=O | 162 ± 2 | -4 ± 2 | addition |
| O=C(O)CCC(=O)CCO | 262 ± 2 | -135 ± 2 | addition |
| CCOC(C=O)CC(=O)O | 298 ± 2 | -62 ± 2 | addition |